Calculated relative energies of isomers, eV (electronic energies, gas phase; best shapes found; machine-learned potential, ±0.03 eV)

| isomer | energy |
|---|---|
| CC(=S)C(C)=C(C)C | 0.00 |
| C=C(C)C(C)C(C)=S | 0.09 |
| C=C(C)/C(C)=C(/C)S | 0.12 |
| CC1=C(C)C(C)(S)C1 | 0.20 |

| isomer | energy |
|---|---|
| C/C=C\N=C\CC(=O)O | 0.00 |
| C=C/C=N/CCC(=O)O | 0.02 |
| C=C/C=[NH+]/C/C=C(\[O-])O | 1.50 |

| isomer | energy |
|---|---|
| COC1(N)C=C([O-])C=CC1=O | 0.00 |
| COC1=CC([O-])=CC(N)C1=O | 0.25 |
| COC1=CC(=O)C=CC1(N)[O-] | 0.34 |

| isomer | energy |
|---|---|
| COC(=O)Cn1cccn1 | 0.00 |
| COC(=O)CN/C=C/C#N | 0.10 |
| COC(=O)C/N=C/CC#N | 0.25 |
| CO[C@@H]1C=N[C@H](CC#N)O1 | 0.67 |
| CO/C([O-])=C/[NH+]=C/CC#N | 1.04 |